Computed reactant, transition state and product (electronic energies, gas phase; from a machine-learned potential, ±0.9 kcal/mol)

CP(C)/C=C\C#N.[C-]#N → C#N.CP(C)/C=[C-]\C#N (hydrogen transfer between molecules)

17
reactant, positions in Å
C 0.16 -0.91 0.38
C -0.02 -1.09 -0.94
C -0.25 -0.04 -1.88
N -0.44 0.80 -2.67
P 0.18 0.63 1.37
C 1.39 1.66 0.43
C -1.39 1.44 0.84
H 0.32 -1.84 0.91
H 0.01 -2.12 -1.30
H 1.13 1.76 -0.62
H 2.37 1.21 0.52
H 1.42 2.65 0.89
H -2.23 0.84 1.20
H -1.44 2.42 1.31
H -1.46 1.55 -0.24
C 0.31 -4.20 -0.44
N 0.41 -5.35 -0.21

17
transition state, 13.1 kcal/mol above the reactant
C 0.18 -0.90 0.48
C 0.01 -1.13 -0.84
C -0.21 -0.09 -1.78
N -0.40 0.67 -2.64
P 0.20 0.65 1.45
C 1.38 1.68 0.48
C -1.37 1.44 0.90
H 0.34 -1.79 1.09
H 0.08 -2.65 -1.06
H 1.13 1.72 -0.57
H 2.39 1.27 0.59
H 1.38 2.70 0.89
H -2.21 0.87 1.30
H -1.42 2.45 1.32
H -1.45 1.49 -0.18
C 0.17 -3.92 -0.97
N 0.25 -5.08 -0.91

17
product, 12.4 kcal/mol relative to the reactant
C 0.18 -0.88 0.45
C 0.00 -1.09 -0.87
C -0.22 -0.03 -1.78
N -0.40 0.74 -2.64
P 0.20 0.68 1.44
C 1.38 1.72 0.48
C -1.37 1.48 0.90
H 0.34 -1.76 1.08
H 0.10 -2.91 -1.03
H 1.12 1.75 -0.58
H 2.38 1.31 0.59
H 1.37 2.73 0.89
H -2.21 0.91 1.29
H -1.42 2.48 1.31
H -1.45 1.52 -0.19
C 0.19 -4.04 -0.92
N 0.27 -5.20 -0.84

Bond lengths, start to saddle to product (Å; atoms in order): C2–H9 1.09, 1.54, 1.83; H9–C16 2.27, 1.27, 1.14


CS(=O)C(OC(F)(F)F)c1ccccc1 → C[S+]1OC2C=CC=CC2[C-]1OC(F)(F)F

24
reactant, positions in Å
C -1.02 0.92 -0.94
C -2.23 1.53 -0.65
C -2.91 1.20 0.51
C -2.38 0.26 1.39
C -1.16 -0.35 1.11
C -0.48 -0.02 -0.06
C 0.84 -0.63 -0.35
O 0.80 -2.04 -0.11
C 1.32 -2.80 -1.09
F 0.67 -2.64 -2.25
F 2.60 -2.52 -1.34
F 1.23 -4.06 -0.73
S 2.19 -0.00 0.77
C 2.14 1.69 0.18
O 1.65 0.01 2.15
H -0.49 1.17 -1.85
H -2.65 2.26 -1.34
H -3.86 1.67 0.73
H -2.91 0.01 2.30
H -0.74 -1.07 1.79
H 1.17 -0.42 -1.37
H 2.42 1.72 -0.87
H 2.86 2.23 0.78
H 1.14 2.10 0.33

24
transition state, 90.5 kcal/mol above the reactant
C -0.91 1.06 -0.81
C -2.00 1.74 -0.32
C -2.75 1.19 0.72
C -2.40 -0.03 1.30
C -1.28 -0.71 0.86
C -0.50 -0.20 -0.24
C 0.95 -0.63 -0.43
O 1.02 -2.01 -0.03
C 1.64 -2.81 -0.92
F 0.99 -2.86 -2.09
F 2.89 -2.43 -1.18
F 1.67 -4.03 -0.42
S 1.94 0.27 0.76
C 2.12 1.82 -0.11
O 1.08 0.59 1.93
H -0.36 1.41 -1.67
H -2.30 2.67 -0.77
H -3.62 1.72 1.09
H -2.97 -0.43 2.12
H -0.97 -1.64 1.31
H -0.45 -0.84 -1.21
H 2.62 1.65 -1.06
H 2.71 2.46 0.54
H 1.13 2.26 -0.25

24
product, 62.4 kcal/mol relative to the reactant
C -0.98 0.78 -1.10
C -1.88 1.64 -0.60
C -2.41 1.48 0.75
C -1.95 0.54 1.58
C -0.84 -0.39 1.18
C -0.53 -0.43 -0.34
C 0.96 -0.76 -0.47
O 1.17 -2.19 -0.40
C 1.80 -2.68 -1.48
F 1.16 -2.42 -2.62
F 3.04 -2.23 -1.61
F 1.86 -4.00 -1.34
S 1.67 -0.07 0.88
C 1.78 1.66 0.46
O 0.36 0.06 1.91
H -0.59 0.89 -2.10
H -2.22 2.47 -1.20
H -3.19 2.15 1.08
H -2.33 0.45 2.59
H -1.03 -1.40 1.53
H -1.05 -1.30 -0.76
H 2.65 1.78 -0.19
H 1.91 2.21 1.39
H 0.87 1.97 -0.06

Bond lengths, start to saddle to product (Å; atoms in order): C7–H21 1.09, 1.61, 2.10; C5–O15 3.02, 2.90, 1.47; C6–H21 2.15, 1.17, 1.09